Calculated barriers (gas phase, electronic energies; from a machine-learned potential)

Reactions of C=C(C)CO/C=C/CN
  C=C(C)CC(C=O)CN   barrier 132 ± 3 kJ/mol  ([3,3] sigmatropic shift)
  CC1=COCC(CN)C1   barrier 297 ± 3 kJ/mol
  C=C(C)CO/C=[C-]/C[NH3+]   barrier 308 ± 3 kJ/mol  ([1,3] hydrogen shift)

* * *

Reactions of C=CC(=C)N(CC)NC
  C=C/C(C)=N/CC.C=N   barrier 195 ± 3 kJ/mol
  C=CC(=C)NCC.C=N   barrier 307 ± 3 kJ/mol

* * *

Reactions of CSCO/C=C\C1CO1
  CSCO/C=C\CC=O   barrier 202 ± 9 kJ/mol
  O=C/C=C\CO.[CH]SC   barrier 210 ± 3 kJ/mol
  C=[O+][CH-]/C=C\OCSC   barrier 216 ± 9 kJ/mol  (ring opening)
  O=C/C=C/CO.[CH]SC   barrier 241 ± 3 kJ/mol
  CSCOC=C=CCO   barrier 301 ± 3 kJ/mol

* * *

Reactions of O=[N+]([O-])CO/C=C/CO
  OC[C@H]1ON2CO[C@H]1O2   barrier 159 ± 3 kJ/mol
  O=NOCO/C=C/CO   barrier 221 ± 3 kJ/mol  ([1,2] shift of a group)
  [O-]/[N+](O)=C\O/C=C/CO   barrier 275 ± 3 kJ/mol  ([1,3] hydrogen shift)